Calculated relative energies of isomers, eV (gas phase, electronic energies; best shapes found; from a machine-learned potential, ±0.03 eV)

isomer,energy
C#CC1=C(C)C(C)(N)CO1,0.00
C#C/C=C(\C)C(C)(N)C=O,0.11
C#CC(=O)[C@]1(C)C[C@@]1(C)N,0.37
C=C=C1OC[C@]2(N)C[C@]12C,0.41
C#C[C@]12C[C@H]1[C@@](C)(N)CO2,0.68